Calculated relative energies of isomers, eV (electronic energies, gas phase; best shapes found; ±0.03 eV)

C=C1C(=O)S[C@@H](SC)[C@@H]1C  0.00
C=C1[C@@H](C)[C@@H]2SC[C@@]1(O)S2  0.26
C=C1C(=O)CS[C@H](S)[C@@H]1C  0.37
C=C1C(O)=CS[C@H](S)[C@@H]1C  0.60
C[C@@H]1C2=C(O)CS[C@@H]1SC2  0.75
C=C(C(=O)CS)/C(C)=C\S  1.01
C=C(C(=O)CS)C(C)C=S  1.13
C[C@H]1[C@@H]2SCC(=O)[C@@H]1CS2  2.26
C=C=C(O)CSC(S)C=C  2.42

O=C=CC1(F)CCOC1  0.00
CCOCC(F)=C=C=O  1.08
CCC(F)(C#CO)C=O  1.33
OC#CC1(F)CCOC1  1.39
C=CC(F)(C#CO)CO  1.78

CO[SiH2]P1[C@@H]2[C@@H](Cl)[C@]21[SiH2]F  0.00
CO[SiH2]P1[C@H]2[C@@H](Cl)[SiH2][C@]21F  1.69
CO/[SiH]=P/[C@@]1(F)C[C@@H](Cl)[SiH2]1  1.80

C=C(C)NC(=S)NS(C)=O  0.00
C=C(C)N/C([S-])=N/[S+](C)O  0.22
CC(C)=[NH+]/C([S-])=N/S(C)=O  0.54
C=C(C)/N=C(/S)NS(C)=O  0.68
[CH2-][S+]1NC(=S)NC(C)CO1  1.18
C=C(C)/N=C(\[S-])N[S+](C)O  1.27
C=C(C)NC(=S)N[S+]([CH2-])O  1.45
C=C(C)/N=C(/[S-])N[S+](C)O  1.79

C[C@H]1C[C@](C)(Br)O1  0.00
C=C(C)OC(C)Br  0.01
C=C(C)OCCBr  0.17

C=C=CN(C)OC=O  0.00
C=C=CC(O)ON=C  0.18
C#CC(C=O)N(C)O  0.50
C#C[C@H]1[C@H](O)ON1C  0.86